Computed activation energies (gas phase, no zero-point energy; closed-shell steps only)

Start: CC[C@@H]1OC[C@@]1(Br)SSC
* C=C(Br)SSC.CCC=O, activation energy 56.7 ± 0.7 kcal/mol  (retro-[2+2] cycloaddition)
* C/C=C/C(Br)(CO)SSC, activation energy 64.2 ± 0.7 kcal/mol
* C=O.CC/C=C(\Br)SSC, activation energy 67.7 ± 0.7 kcal/mol  (retro-[2+2] cycloaddition)

Start: C[C@@H]1C[C@](C)([C@H](C)F)O1
* C=C(C)C(C)F.CC=O, activation energy 61.6 ± 0.6 kcal/mol  (retro-[2+2] cycloaddition)
* C/C=C/[C@@](C)(O)[C@H](C)F, activation energy 106.7 ± 0.6 kcal/mol

Start: CCC1=CCC(CN)=C1
* CCC1=CC(CN)C=C1, activation energy 30.5 ± 0.6 kcal/mol  ([1,5] hydrogen shift)
* CCC1=CC(CN)=CC1, activation energy 31.8 ± 0.6 kcal/mol  ([1,5] hydrogen shift)
* NCC1=CC2(CC1)CC2, activation energy 79.5 ± 2.1 kcal/mol
* CCC1=CCC2(CN2)C1, activation energy 79.7 ± 0.6 kcal/mol
* C=N.CCC1=CCC=C1, activation energy 105.7 ± 0.7 kcal/mol